Calculated relative energies of isomers, kcal/mol (gas phase, no zero-point energy; best shapes found; from a machine-learned potential)

C=C1C(=O)COP=C1S  0
C=C1C(=O)COPC1=S  5 ± 1
C=C1C(=S)POC=C1O  14 ± 1
C=C1C(=[SH+])POC=C1[O-]  44 ± 2

NC1(O)COCO1  0
COC(=N)OCO  4 ± 1
N=C(CO)OCO  5 ± 1
NC1(OCO)CO1  22 ± 1

N#CCCCOC=O  0
N=C=CCCOC=O  27 ± 1
OC1N=C=CCCO1  50 ± 1

C/C=C1/CNC(=O)C1  0
C/C=C1\CNC(=O)C1  0
C=CC(=C)CC(N)=O  10 ± 1
C=C1CC(=N)OC1C  16 ± 1
C=C1C=C(N)OC1C  18 ± 1
C=C(CC#N)C(C)O  19 ± 1
C=CC(=C)CC(=N)O  21 ± 1
C=C(CC=N)C(C)=O  23 ± 1
C=C(C)C(C)OC#N  33 ± 1

C=C1COCC1Cl  0
C=C(Cl)C(=C)CO  5 ± 1
OCC1=C(Cl)CC1  12 ± 1
C=C(Cl)C1(C)CO1  14 ± 1
C/C(Cl)=C1/CC1O  22 ± 1

N=C[C@@H](CO)[C@@H](O)F  0
OC[C@@H]1CNO[C@H]1F  27 ± 1
OC/C(=C\F)CNO  46 ± 1